Partners for COC(=O)/C=C/S(C)(=O)=O: lowest calculated barriers found (gas phase, no zero-point energy; relative to separate molecules; ±4 kJ/mol)

methylamine: C[NH2+]C(C=S(C)(=O)[O-])C(=O)OC, barrier 70 kJ/mol, ΔE 50 kJ/mol
hydroxylamine: COC(=O)C(C=S(C)(=O)O)ON, barrier 131 kJ/mol, ΔE 98 kJ/mol
methanol: COC(=O)C(C=S(C)(=O)O)OC, barrier 145 kJ/mol, ΔE 103 kJ/mol
silane: CO/C(=C/CS(C)(=O)=O)O[SiH3], barrier 146 kJ/mol, ΔE -136 kJ/mol
phosphine: COC(=O)C(P)C=S(C)(=O)O, barrier 167 kJ/mol, ΔE 61 kJ/mol